Calculated reactions, lowest barriers found (gas phase, no zero-point energy; reactants and products apart; closed-shell steps only; machine-learned potential)

reaction, barrier, reaction energy (kJ/mol)
CNNC(C)NO >> C/C=N/O.CNN  225 ± 2  36 ± 2
CNNC(C)NO >> CNNC(C)=N.O  254 ± 2  -160 ± 2
CNNC(C)NO >> C/C=N/NC.NO  273 ± 2  48 ± 2
CNNC(C)NO >> CNNC(O)NC  318 ± 2  -140 ± 2
C=C[C@@H]1N2[SiH2][C@]12C >> C/C=C\[C-](C)[N+]#[SiH]  202 ± 2  -110 ± 2
C=C[C@@H](N)O[C@H](C)CN >> C=CC=N.CC(O)CN  230 ± 3  42 ± 3
C=C[C@@H](N)O[C@H](C)CN >> C[C@@H]1CNCC[C@@H](N)O1  241 ± 3  -38 ± 3
C=C[C@@H](N)O[C@H](C)CN >> C=CC(N)O.C=CCN  284 ± 3  81 ± 3
C=C[C@@H](N)O[C@H](C)CN >> C=CC(N)O[C-](C)C[NH3+]  306 ± 3  277 ± 3
C#CC(C)(F)Br.C[C@@H](Br)[C@H](O)S >> C=C(O[C@H](S)[C@@H](C)Br)[C@@](C)(F)Br  195 ± 4  -145 ± 4
C#CC(C)(F)Br.C[C@@H](Br)[C@H](O)S >> C/C(F)=C(\Br)CS[C@@H](O)[C@@H](C)Br  216 ± 9  -173 ± 4
C#CC(C)(F)Br.C[C@@H](Br)[C@H](O)S >> C=C(S[C@@H](O)[C@@H](C)Br)[C@@](C)(F)Br  236 ± 9  -170 ± 4